Retro-[2+2] cycloaddition: 6 computed examples (electronic energies, gas phase; products apart; closed-shell steps only)

(reaction energy, barrier; kJ/mol)
- CCC1CC(=O)O1 → C=CCC.O=C=O: -38 ± 1, 165 ± 1
- C[C@@H]1[C@@H](C)O[C@@H]1O → C/C=C\O.CC=O: 52 ± 1, 241 ± 1
- C[C@@H]1C[C@]2(C)OC(C)(C)C[C@H]12 → C=CC.CC1=CCC(C)(C)O1: 77 ± 2, 349 ± 9
- CCC1C(=O)CC1(C)C → C=C=O.CCC=C(C)C: 108 ± 2, 190 ± 2
- CN1C(=S)[C@@H]2CCC(=O)[C@@H]21 → CN=C=S.O=C1C=CCC1: 37 ± 3, 214 ± 9
- CON1[C@@H](C)C[C@@H]1F → C=CC.CO/N=C\F: 64 ± 2, 223 ± 9